Isomers by computed energy, kJ/mol (electronic energies, gas phase; best shapes found; from a machine-learned potential, ±2 kJ/mol)

| isomer | energy |
|---|---|
| CCC=C=C1OCCC=C1N | 0 |
| C=C/C=C(/N)C(O)=C=CCC | 41 |
| CC/C=C/[C@]12OCC[C@H]1C2=N | 55 |

---

| isomer | energy |
|---|---|
| N[C@]1(F)C(=S)C[C@@H]1Br | 0 |
| C=CC(N)(F)C(=S)Br | 12 |
| N[C@]1(C(=S)Br)C[C@H]1F | 65 |
| C=C[C@]1(F)N[C@]1(S)Br | 90 |

---

| isomer | energy |
|---|---|
| Cn1ncoc1=O | 0 |
| C=NC(=O)/N=C\O | 23 |
| Cn1ocnc1=O | 104 |
| CN1C(=O)N1C=O | 205 |
| CN1O/C1=N/C=O | 270 |

---

| isomer | energy |
|---|---|
| C/N=C(\Cl)CC(C)P | 0 |
| CN[C@H](Cl)[C@@H]1P[C@H]1C | 9 |
| CN/C(Cl)=C/C(C)P | 36 |

---

| isomer | energy |
|---|---|
| C=CC1SCC=C1C | 0 |
| C[C@H]1[C@H]2SC=C[C@@]12C | 16 |
| C/C=C\C(C)=C/C=S | 46 |
| CCC1SC=C=C1C | 215 |

---

| isomer | energy |
|---|---|
| C=C(C)[Si]1(CO)COC1=S | 0 |
| CC1(C)OC[Si]12COC2=S | 35 |
| CC1(C)OC[Si]1(C=O)C=S | 51 |